[1,5] shift of a group, calculated (gas phase, no zero-point energy; closed-shell steps only; machine-learned potential)

(barrier, reaction energy; kcal/mol)
CC(Cl)=C=NC#CBr → CC#CN=C=C(Cl)Br: 62.8 ± 0.6, -2.6 ± 0.6
CC1(O)C=CN=N1 → Cn1nccc1O: 38.6 ± 0.5, -24.2 ± 0.5
CC/C(S)=C(F)\C(O)=C/O → C=C(S)/C(F)=C(/O)C(C)O: 74.1 ± 0.7, -0.2 ± 0.7
C=NC#CC1CO1 → C1=C=NCOCC=1: 61.7 ± 0.6, 4.1 ± 0.5
OBCO/C(CF)=C(\F)N=S → C=C(OCBO)/C(F)=N\SF: 39.9 ± 2.1, -12.9 ± 2.1
C/C(C=S)=C1/CC1Cl → CC1=CSC/C1=C/Cl: 25.7 ± 0.6, -33.6 ± 0.6
CCC1C=CC=C1F → CCC1C=CC(F)=C1: 48.6 ± 0.6, -0.8 ± 0.6
CC1(O)C=CN=N1 → Cc1ccnn1O: 59.2 ± 0.5, 6.5 ± 0.5
C/C(C=S)=C1/CC1Cl → C/C(=C/SCl)C1=CC1: 62.5 ± 2.1, 18.9 ± 0.6
C=CC(S)C1=CN=CC1 → C=C/C=C1\C=NC(S)C1: 55.6 ± 2.1, -4.4 ± 0.6
C=C=C1C2=C(SC)[C@H](C)C[C@@H]12 → C=C(C)C1=C2C(=S)[C@H](C)C[C@@H]12: 71.1 ± 0.8, -25.1 ± 0.8
C=N/C=C1\SC1(C)C → CC(C)=C1C=NCS1: 24.5 ± 0.7, -29.8 ± 0.6